[3,3] sigmatropic shift, calculated barrier and reaction energy (gas phase, no zero-point energy; closed-shell steps only; from a machine-learned potential)

(barrier, reaction energy; kcal/mol)
- C=C(SC#CC)C(O)=S → C=C=C(O)SC(C)=C=S: 33.0 ± 0.6, 16.4 ± 0.6
- C=CC(N)CC(=C)/C(F)=C\F → C=C(CC/C=C/N)/C(F)=C\F: 43.5 ± 0.8, -3.9 ± 0.8
- CC#CC(CSC)OC(C)=O → CSCC=C=C(C)OC(C)=O: 43.9 ± 0.8, 1.0 ± 0.8
- C#CC(Cc1ccccc1)OC(C)=O → CC(=O)OC=C=CCc1ccccc1: 44.6 ± 0.6, 1.5 ± 0.6
- O=CC(F)O/C=C/CCO → O=CC(CCO)O/C=C/F: 45.1 ± 0.7, 6.2 ± 0.7
- CC(=O)OC(C)c1ccc(N)cc1 → C/C=C1\C=CC(N)=CC1OC(C)=O: 50.0 ± 0.9, 29.6 ± 0.9
- CC(=O)OC(C)c1ccc(C)cc1 → C/C=C1/C=CC(C)=CC1OC(C)=O: 54.4 ± 0.5, 28.9 ± 0.5
- CC(=O)OC(CC(F)(F)F)c1ccc(C)cc1 → CC(=O)OC1C=C(C)C=C/C1=C\CC(F)(F)F: 54.7 ± 1.2, 28.9 ± 1.2
- COCCC(OC(C)=O)c1ccc(F)cc1 → COCC/C=C1/C=CC(F)=CC1OC(C)=O: 58.4 ± 1.1, 29.5 ± 1.1
- C=C(O)CC(=C)C=O → C=C=COCC(=C)O: 72.6 ± 0.3, 39.1 ± 0.3